Ring closure (ring of 5), calculated reaction energy and barrier (gas phase, electronic energies; closed-shell steps only)

reaction energy, barrier in kcal/mol
- C/C=C/C(F)=C\N=S → CC1C=C(F)C=[N+]1[S-]: -19 ± 2, 16 ± 2
- OC1=C2CCC=C(CC1)O2 → O[C@]12CC[C-]3[O+]=C1CC[C@@H]32: 48 ± 2, 64 ± 2
- C=CC(=O)C(C)(O)CN → CC1(CN)[OH+]CC=C1[O-]: 41 ± 1, 44 ± 1
- C=C(N)C(=O)OC#CC(O)=S → [NH2+]=C1CC(=C=C(O)[S-])OC1=O: 12 ± 2, 27 ± 1
- CC(=S)[Si]1(Cl)C=NN=CO1 → CC1=[S+][C@H]2[N-]N=C[Si@]1(Cl)O2: 25 ± 1, 26 ± 1